Calculated reaction path (electronic energies, gas phase; ±0.02 eV)

CCC(O)(PS)C(C)=O → CC/C(O)=C(\C)O.P=S

Reactant (Å):
C -1.03 1.99 -0.35
C 0.16 1.33 0.33
C -0.04 -0.18 0.53
O -1.13 -0.41 1.40
P 1.56 -0.85 1.26
S 1.03 -2.84 1.66
C -0.33 -0.88 -0.79
C 0.72 -0.89 -1.86
O -1.40 -1.42 -0.94
H -0.88 3.07 -0.41
H -1.95 1.80 0.20
H -1.16 1.63 -1.37
H 0.30 1.76 1.33
H 1.08 1.51 -0.23
H -1.77 -0.90 0.87
H 1.32 -0.28 2.52
H -0.17 -2.57 2.21
H 1.48 -1.64 -1.59
H 0.27 -1.17 -2.81
H 1.23 0.06 -1.94

Transition state (Å), 1.11 eV above it:
C -0.91 2.25 -0.30
C 0.17 1.39 0.36
C -0.29 -0.03 0.50
O -1.23 -0.18 1.46
P 1.62 -1.07 1.23
S 0.95 -2.97 1.56
C -0.26 -1.00 -0.52
C 0.58 -0.90 -1.75
O -0.92 -2.09 -0.31
H -0.59 3.29 -0.34
H -1.84 2.20 0.26
H -1.10 1.91 -1.32
H 0.38 1.77 1.36
H 1.10 1.43 -0.20
H -1.60 -1.07 1.35
H 1.15 -0.43 2.41
H -0.24 -2.70 0.47
H 1.27 -1.75 -1.78
H -0.08 -0.99 -2.62
H 1.14 0.03 -1.82

Product (Å), at 0.85 eV:
C -0.93 2.35 -0.32
C 0.06 1.43 0.38
C -0.46 0.04 0.46
O -1.40 -0.15 1.39
P 1.76 -1.26 1.12
S 1.33 -3.11 1.64
C -0.11 -1.02 -0.36
C 0.62 -0.91 -1.66
O -0.87 -2.14 -0.18
H -0.54 3.37 -0.34
H -1.88 2.36 0.21
H -1.11 2.03 -1.34
H 0.23 1.77 1.40
H 1.02 1.42 -0.13
H -1.71 -1.06 1.28
H 1.19 -0.48 2.17
H -0.30 -2.82 0.28
H 1.28 -1.77 -1.78
H -0.10 -0.92 -2.48
H 1.22 -0.01 -1.73

Bond lengths, start to saddle to product (Å; atoms in order): C3-P5 1.88, 2.29, 2.66; S6-H17 1.34, 1.63, 2.15; O9-H17 3.57, 1.20, 0.99


CC(C)NC(N)=O → CC(C)/N=C(\N)O ([1,3] hydrogen shift)

Reactant (Å):
N -1.20 0.91 1.80
C 0.18 1.00 1.65
O 0.88 1.49 2.52
N 0.67 0.56 0.46
C -0.06 -0.05 -0.63
C -0.29 -1.55 -0.40
C 0.71 0.18 -1.92
H -1.49 1.07 2.74
H -1.69 0.17 1.32
H 1.68 0.62 0.40
H -1.02 0.46 -0.70
H -0.89 -1.97 -1.20
H 0.67 -2.07 -0.38
H -0.79 -1.74 0.55
H 0.83 1.25 -2.11
H 0.18 -0.26 -2.76
H 1.70 -0.27 -1.86

Transition state (Å), 1.94 eV above it:
N -1.21 1.04 1.87
C 0.09 0.95 1.52
O 1.05 1.39 2.27
N 0.62 0.47 0.43
C -0.07 -0.14 -0.69
C -0.23 -1.64 -0.47
C 0.69 0.15 -1.97
H -1.40 1.27 2.83
H -1.88 0.46 1.40
H 1.62 0.93 1.18
H -1.07 0.31 -0.77
H -0.77 -2.10 -1.30
H 0.75 -2.11 -0.40
H -0.77 -1.85 0.45
H 0.77 1.23 -2.13
H 0.19 -0.29 -2.83
H 1.69 -0.26 -1.90

Product (Å), at 0.59 eV:
N -1.09 0.99 1.72
C 0.24 0.89 1.38
O 1.02 1.42 2.35
N 0.77 0.43 0.32
C -0.10 -0.13 -0.70
C -0.30 -1.62 -0.46
C 0.54 0.11 -2.06
H -1.25 1.15 2.70
H -1.71 0.34 1.30
H 1.92 1.35 2.01
H -1.08 0.36 -0.70
H -0.93 -2.07 -1.23
H 0.66 -2.13 -0.47
H -0.77 -1.81 0.51
H 0.68 1.18 -2.22
H -0.07 -0.29 -2.86
H 1.52 -0.36 -2.09

Changing bonds at start, saddle and product (Å; atoms numbered as listed): N4-H10 1.00, 1.33, 2.24; O3-H10 2.42, 1.31, 0.96